Ring closure (ring of 4): 6 computed examples (gas phase, no zero-point energy; from a machine-learned potential, ±0.6 kcal/mol)

(reaction energy; kcal/mol)
C=C(O)C1=CNCC1C → C[C@H]1CN[C@H]2CC(O)=C12: +25.7
C#CC(C)C(=N)/C(Cl)=C/C → C#C[C@H](C)C1=C(Cl)[C@@H](C)N1: +17.9
COC(=N)/C=C(/C)CS → COC1=CC(C)(CS)N1: +24.4
C=CC1=CSC(F)(Cl)C1 → F[C@]1(Cl)CC2=CC[C@@H]2S1: +21.5
C=CC1=CCBO1 → B1CC2CC=C2O1: +27.1
CC1=C(O)C1C(F)=C=S → C[C@]12C(=[OH+])[C@H]1C(F)=C2[S-]: +8.9